Addition: 25 computed examples (gas phase, electronic energies; relative to separate molecules; closed-shell steps only; from a machine-learned potential)

(reaction energy, barrier; kcal/mol)
- CC(=N)C(=O)O.O=CO → CC(N)(OC=O)C(=O)O: -12.0 ± 0.6, 9.5 ± 0.6
- C=P(C)(C)C.CC(=N)[SiH3] → C=C([SiH3])NP(C)(C)(C)C: -10.9 ± 0.6, 16.1 ± 0.6
- C=CO.N=CCCF → NC(CC=O)CCF: -27.2 ± 0.6, 17.9 ± 0.6
- C=NC(C)N=S.CC(C)=C(Cl)Br → C=N/C(C)=N/SC(C)(C)C(Cl)Br: -50.0 ± 2.2, 19.4 ± 2.2
- C1=NC=NNC1.COC12CC1=N2 → CO[C@]12C=C1N2[C@@H]1CNN=CN1: -7.2 ± 0.8, 26.2 ± 0.8
- CNC.N=CCN → CN(C)C(N)CN: -17.4 ± 0.5, 34.6 ± 0.5
- C=CO.N=CCCl → O=CCNCCCl: -20.3 ± 0.5, 34.9 ± 0.5
- C=CC(=C)OC.N=CCF → C=CC(C)(N/C=C/F)OC: -10.1 ± 0.7, 39.6 ± 0.7
- N#CCC=N.NO → N#CCC(N)NO: -21.8 ± 0.5, 41.2 ± 0.5
- CC(=O)O.N#CCCC=N → CC(O)(O)/N=C/CCC#N: +0.6 ± 0.7, 43.8 ± 0.7
- C=C(F)N(C)O.O=c1ocns1 → C=C(F)N(C)OC1NSC(=O)O1: -6.5 ± 0.8, 44.3 ± 0.8
- BO.CC(=N)c1ccccc1 → CC(=N)C1(BO)C=CCC=C1: +6.6 ± 0.8, 46.1 ± 0.8
- CC(=O)O.N#CCCC=N → C=C(O)OC(=N)CCC=N: +24.7 ± 0.7, 48.6 ± 0.7
- C=CC(=C)OC.N=CCF → C=CC(C)(/N=C\CF)OC: -13.7 ± 0.7, 49.4 ± 0.7
- C=CN(C)C.N=CCOC(F)(F)F → CN(C)CCN/C=C\OC(F)(F)F: -14.3 ± 0.9, 49.5 ± 0.9
- C=CN(C)C.CC(=N)CC#N → CC(=N)C=C=NCCN(C)C: +7.6 ± 0.8, 50.5 ± 0.8
- N=CCc1ccccc1.P → PNCCc1ccccc1: -21.5 ± 0.7, 52.2 ± 0.7
- C=CC(=C)OC.N=CCCN → C/C=C(\CC(C=N)CN)OC: -20.5 ± 0.8, 52.3 ± 2.1
- CC(=N)c1cccs1.c1cc[nH]c1 → CC(=N)C1=CC[C@H]([C@H]2C=CN=C2)S1: +13.8 ± 0.9, 59.9 ± 0.9
- CCC(C)=N.CN → CCC(C)(N)CN: -17.2 ± 0.5, 61.7 ± 2.1
- C=CC=C.CC(=N)N(C)C → C=C/C=C\C(C)(N)N(C)C: -5.2 ± 0.7, 63.4 ± 0.7
- CS(=O)(=O)CC=N.P → CS(=O)(O)(P)CC=N: +49.0 ± 0.6, 65.5 ± 0.6
- CC(=N)O.c1ccncc1 → N=C(O)CC1C=CCC=N1: +9.8 ± 0.7, 70.2 ± 0.7
- C=CN(C)C.CP(C)CC=N → C[NH+](C)[CH-]CCP(C)CC=N: +42.6 ± 0.8, 75.0 ± 0.8
- C=CCC(C)=N.CN(C)C → CC(=N)CC(C)CN(C)C: -24.8 ± 0.7, 92.2 ± 0.7